Calculated reactions (electronic energies, gas phase; relative to the pair in contact; closed-shell steps only)

N#CCC1=[CH:1]C(=O)OC1=O.[N-]=[N+]=[N-:2] → N#CCC1=C([O-])OC(=O)[CH:1]1[N:2]=[N+]=[N-] (addition): formed C1–N2; Ea = 6.8 ± 0.9 kcal/mol

N#C[CH2:1]C1=CC(=O)OC1=O.[N-]=[N+]=[N-:2] → N#C/[CH:1]=C1\C=C([O-])OC1=O.[N-]=[N+]=[NH:2] (hydrogen transfer between molecules): broken C1–H3; formed H3–N2; Ea = 9.1 ± 0.9 kcal/mol

N#CC[C:2]1=[CH:1]C(=O)OC1=O.[N+](=[N-:3])=[N-:4] → N#CC[C@:2]12C(=O)OC(=O)[C@H:1]1[N:3]=N[N-:4]2 ([3+2] cycloaddition): formed C1–N3, C2–N4; Ea = 11.2 ± 0.9 kcal/mol

N#[C:2][CH2:1]C1=CC(=O)OC1=O.[N-]=[N+]=[N-:3] → N#[C-:2].[N-]=[N+]=[N:3][CH2:1]C1=CC(=O)OC1=O (substitution at carbon): broken C1–C2; formed C1–N3; Ea = 49.6 ± 0.9 kcal/mol


COCC1=[CH:1]C(=O)OC1=O.[BH4-:2] → COCC1=C([O-])OC(=O)[CH2:1]1.[BH3:2] (hydrogen transfer between molecules): broken B2–H3; formed C1–H3; Ea = 11.3 ± 0.8 kcal/mol

COCC1=CC(=O)[O:2][C:1]1=O.[BH4-:3] → COC/C(=C/C(=O)[OH:2])[C:1](=O)[BH3-:3] (two become one): broken C1–O2, B3–H4; formed C1–B3, O2–H4; Ea = 21.5 ± 0.8 kcal/mol

COCC1=CC(=O)[O:2][C:1]1=O.[BH4-:3] → COC/C(=C/C(=O)[O:2][BH3-:3])[CH:1]=O (two become one): broken C1–O2, B3–H4; formed C1–H4, O2–B3; Ea = 21.8 ± 0.8 kcal/mol


O=C1OC(=O)[CH:1]=C1[CH2:2][OH:3].[Br-:4] → O=C1OC([O-])=[C:1]([Br:4])C1=[CH2:2].[OH2:3] (exchange): broken C1–H5, C2–O3; formed C1–Br4, O3–H5; Ea = 65.1 ± 0.8 kcal/mol

O=C1C=[C:1]([CH2:2][OH:3])C(=O)O1.[Br-] → O=C1C=[CH:1]C(=O)O1.[Br-].[CH2:2]=[O:3] (loss of formaldehyde): broken C1–C2, O3–H4; formed C1–H4; Ea = 69.7 ± 0.7 kcal/mol

O=C1C=[C:1]([CH2:2]O)C(=O)O1.[Br-:3] → O=C1C=[C:1]=C([O-])O1.O[CH2:2][Br:3] (substitution at carbon): broken C1–C2; formed C2–Br3; Ea = 92.6 ± 0.7 kcal/mol


C=C[O-:2].O=C1C=[CH:1]C(=O)O1 → C=C[OH:2].O=C1C=[C:1]=C([O-])O1 (hydrogen transfer between molecules): broken C1–H3; formed H3–O2; Ea = 3.9 ± 0.4 kcal/mol


C=[O+:2][CH3:3].NC(C1=CC(=O)OC1=O)=[O:1] → C=[O:2].[NH2+]=C(C1=CC(=O)OC1=O)[O:1][CH3:3] (substitution at carbon): broken O2–C3; formed O1–C3; Ea = 57.0 ± 0.9 kcal/mol


C[S-:2].O=C1C=C([CH2:1]CO)C(=O)O1 → C[SH:2].O=C1OC([O-])=C/C1=[CH:1]\CO (hydrogen transfer between molecules): broken C1–H3; formed H3–S2; Ea = 5.1 ± 0.8 kcal/mol


C=[C:1](C1=CC(=O)OC1=O)[CH3:2].[O-]P(O)(O)=[O:3] → C=[C:1](C1=CC(=O)OC1=O)[O:3]P(=O)(O)O.[CH3-:2] (substitution at carbon): broken C1–C2; formed C1–O3; Ea = 90.3 ± 2.3 kcal/mol


O=C1C=C([CH2:1][Cl:2])C(=O)O1.[Br-:3] → O=C1C=C([CH2:1][Br:3])C(=O)O1.[Cl-:2] (substitution at carbon): broken C1–Cl2; formed C1–Br3; Ea = 12.4 ± 0.7 kcal/mol